Calculated relative energies of isomers, kcal/mol (electronic energies, gas phase; best shapes found; ±0.8 kcal/mol)

C=C1OCC(CC)=C1S < C=C(CC)C(=S)CC=O < C[C@@H]1OCC(=C=S)[C@H]1C < C=COCC(=C=S)CC < C=COCC1(C=S)CC1 < CCC1=C([S-])CC=[O+]C1
0.0, 5.2, 9.0, 27.6, 29.8, 41.5

CC/C(C#N)=C/C(C)C < CCC1=CC(C)/C1=N/C < C/C=C/C(=C=NC)CC < CC/C=C1/C(=N\C)C1C
0.0, 30.9, 34.0, 54.5

CC1=C(N)[SiH2]PC1 < C[C@@H]1CP2[SiH2][C@]12N < C=C(C)C1(N)[SiH2]P1 < C=C(C)/C(N)=[SiH]\P
0.0, 22.1, 30.8, 36.3

C[C@@]1(Cl)O[C@@H]2C[C@@]1(P)C(=S)O2 < C/C(Cl)=C(/P)C(=O)SCC=O < C[C@@]1(Cl)O[C@@H]2CS[C@@H](O2)C1=P < CC(O)(Cl)/C(P)=C1\OC=CS1 < C[C@@]1(Cl)O[C@@H]2CSC(=C1P)O2
0.0, 9.1, 11.7, 16.7, 40.3

CCC[C@@H]1C[C@@H]2CS[C@@]1(S)O2 < CCCC1=C(S)SCC(O)C1 < CCC/C(C)=C(\S)SCC=O < CCC/C(CC=O)=C(\S)SC < C=C(CCC)C(S)SCC=O < [CH2-][SH+]/C(S)=C(\CC=O)CCC
0.0, 0.1, 13.7, 14.5, 19.5, 74.2

CC[C@@](C)(F)N1SC(=O)[C@H]1C < CC[C@@]1(F)C[C@](C)(C=O)N1S < CCC(C)(F)[N+](=S)/C(C)=C/[O-] < CCC(C)(F)N(S)C(C)=C=O
0.0, 14.8, 17.5, 25.4

COC1CCOC1=N < COC1C=NOCC1 < CC/C(=C\N=O)OC < C=CC(/C=N\O)OC
0.0, 39.2, 48.1, 48.4

CCc1ncncc1COC < CCC1=NCN=CC1(C)C=O < CCC1=NCN=C/C1=C\OC < CCC1=NC=NC/C1=C\OC < C=N/C(CC)=C(\C#N)COC
0.0, 10.0, 22.0, 23.3, 31.8

CCC1=COCC(C)C1(C)C < CC[C@@]1(C=O)C[C@@H](C)C1(C)C < C=C(C)C(C)(C)C(C=O)CC < C/C=C\O/C=C(/CC)C(C)C
0.0, 6.2, 6.5, 20.4

C[SiH2]C1=CC=C(O)C(C)(O)C1 < C[SiH2]C1=C[C@@H](C)[C@H](O)C(O)=C1 < C[SiH2]C1=C[C@@](C)(O)[C@@H](O)C=C1 < C[SiH2]C1=C[C@H](O)[C@H](O)C(C)=C1 < C[SiH2][C@H]1C=C[C@H](O)[C@]2(C)O[C@H]12 < C[SiH2]C1=C[C@@H]2O[C@@H]2[C@](C)(O)C1
0.0, 2.3, 4.5, 5.2, 15.2, 16.8